Isomers by computed energy, kJ/mol (electronic energies, gas phase; best shapes found; machine-learned potential, ±3 kJ/mol)

O=S(=O)([O-])OCc1ccco1 < C=C1C=CC(OS(=O)(=O)[O-])O1 < O=S1(=O)OC/C(=C\C=C/[O-])O1 < O=S1(=O)O/C=C\C=C(/[O-])CO1
0, 21, 164, 255

---

CC(=O)C1=NOCC=C1C < CC(=O)C1=NC1(C)/C=C\O < CC(=O)C1=C(C)C=CON1 < CC(=O)C1=C(C)CC2ON12 < C=C/C(C)=C(\N=O)C(C)=O
0, 14, 33, 41, 101